Calculated reactions (electronic energies, gas phase; relative to separate molecules; closed-shell steps only)

reactant: COCOC1=C[CH2:1][CH2:2]1
product: COCOC(C=[CH2:1])=[CH2:2]
bonds: broken C1-C2
barrier: 1.62 ± 0.02 eV

reactant: C1=C(O[CH2:3][O:2][CH3:1])CC1
product: C1=C(O[CH:3]=[O:2])CC1.[CH4:1]
bonds: broken C1-O2, C3-H4; formed C1-H4
barrier: 3.84 ± 0.09 eV

reactant: C(O[CH3:1])O[C:2]1=[CH:3]CC1
product: C1O[CH2:1][C@H:3]2CC[C@@H:2]2O1
bonds: broken C1-H4; formed C1-C3, C2-H4
barrier: 4.87 ± 0.01 eV

---

reactant: COC(C)(O)[PH2:3].CS[C:1](=O)[NH:2]N
product: CO[C@](C)(O)[PH:3][C@@:1]([O-])(SC)[NH2+:2]N
bonds: broken P3-H4; formed C1-P3, N2-H4
barrier: 2.12 ± 0.04 eV

---

reactant: OCC1CC[S:3][N:2]1[CH3:1]
product: OCC(CC[SH:3])[N:2]=[CH2:1]
bonds: broken C1-H4, N2-S3; formed S3-H4
barrier: 2.77 ± 0.09 eV

reactant: C[N:1]1C(CO)C[CH2:3][S:2]1
product: C[NH:1]C(CO)C[CH:3]=[S:2]
bonds: broken N1-S2, C3-H4; formed N1-H4
barrier: 2.93 ± 0.02 eV

reactant: C[N:1]1SCC[CH:2]1[CH2:3]O
product: C[NH:1]SCC/[CH:2]=[CH:3]/O
bonds: broken N1-C2, C3-H4; formed N1-H4
barrier: 3.01 ± 0.02 eV

reactant: CN1SCC[CH:1]1[CH2:2][OH:3]
product: CN1SCC[C:1]1=[CH2:2].[OH2:3]
bonds: broken C1-H4, C2-O3; formed O3-H4
barrier: 3.16 ± 0.02 eV

reactant: CN1SCC[CH:1]1[CH2:2][OH:3]
product: CN1SCC[CH2:1]1.[CH2:2]=[O:3]
bonds: broken C1-C2, O3-H4; formed C1-H4
barrier: 4.02 ± 0.02 eV

---

reactant: COC(=O)CNC(=O)[CH:2]([NH2:1])[CH2:3]C=[CH2:4]
product: C(=[CH2:3])[CH3:4].COC(=O)CNC(=O)[CH:2]=[NH:1]
bonds: broken N1-H5, C2-C3; formed C4-H5
barrier: 2.22 ± 0.04 eV